Computed reactions and their energies (electronic energies, gas phase; relative to the pair in contact; products in contact; closed-shell steps only; ±0.6 kcal/mol)

**C=[NH2+].ClCc1ccc[nH]1**
* NCC1C=CC(CCl)=[NH+]1, ΔE -8.8 kcal/mol  (addition)
* NCC1C=C[NH+]=C1CCl, ΔE -1.9 kcal/mol  (addition)
* NCC1(CCl)C=CC=[NH+]1, ΔE -3.5 kcal/mol  (addition)
* CN.Cl/C=C1/C=CC=[NH+]1, ΔE 13.8 kcal/mol  (hydrogen transfer between molecules)
**[Cl-].c1c[nH]c(-c2ccco2)c1**
* [O-]/C=C\C=C(\Cl)c1ccc[nH]1, ΔE 38.7 kcal/mol